Isomers by computed energy, eV (gas phase, electronic energies; best shapes found; ±0.02 eV)

isomer,energy
C/C=N/CCOC(O)O,0.00
CCN(O)CCOC=O,1.05
CCN1CCOC(O)O1,1.14
CCN(CCO)OC=O,1.20
C=CN(CC)OC(O)O,1.52

---

isomer,energy
CCC(=O)C(C)(C)C,0.00
CC1(C)CCCC1O,0.04
C=CC(O)C(C)(C)C,0.71
CC(C)(C)/C=C/CO,0.75
C[C@H]1O[C@@H]1C(C)(C)C,1.00